Easiest reactions found, calculated (gas phase, no zero-point energy; from a machine-learned potential, ±0.6 kcal/mol)

Start: CC1=C(N)[SiH](N)C=N1
- CC1=NC[Si](N)=C1N: barrier 38.7 kcal/mol, ΔE = 16.2 kcal/mol  ([1,5] hydrogen shift)
- CC(=C\N)/N=C\[SiH]=N: barrier 70.0 kcal/mol, ΔE = 40.6 kcal/mol
- CC1=NC[SiH](N)C1=N: barrier 79.6 kcal/mol, ΔE = -3.0 kcal/mol  ([1,5] hydrogen shift)